Computed activation energies (gas phase, electronic energies; closed-shell steps only; ±3 kJ/mol)

C[C@@H]1CCC(=N)[C@:1]1([CH3:2])[OH:3]>>CC1CCC(=N)[C:1]1=[O:3].[CH4:2]
broken C1-C2, O3-H4; formed C2-H4
activation energy 387 kJ/mol